Calculated reactions, lowest barriers found (electronic energies, gas phase; reactants and products apart; closed-shell steps only)

reactant: C=C(Cl)C(C)CC
product: C/C=C(/C)Cl.C=C
barrier: 57.8 ± 0.5 kcal/mol
reaction energy: 24.6 ± 0.5 kcal/mol

reactant: C=C(Cl)C(C)CC
product: C=C=C(C)CC.Cl
barrier: 69.5 ± 0.5 kcal/mol
reaction energy: 29.4 ± 0.5 kcal/mol

reactant: C=C(Cl)C(C)CC
product: C#CC(C)CC.Cl
barrier: 69.5 ± 0.5 kcal/mol
reaction energy: 31.6 ± 0.5 kcal/mol

reactant: C=C(Cl)C(C)CC
product: C[C@H]1[C@H](C)C1(C)Cl
barrier: 79.6 ± 2.1 kcal/mol
reaction energy: 6.3 ± 0.5 kcal/mol

reactant: C=C(Cl)C(C)CC
product: CCC(C)/C=C\Cl
barrier: 90.5 ± 0.5 kcal/mol
reaction energy: 2.1 ± 0.5 kcal/mol

reactant: C=C(Cl)C(C)CC
product: C[C@H]1CCC[C@@H]1Cl
barrier: 110.0 ± 0.6 kcal/mol
reaction energy: -15.1 ± 0.5 kcal/mol

reactant: CC(=O)NCCl
product: C=NC(C)=O.Cl
barrier: 38.6 ± 0.5 kcal/mol
reaction energy: 27.1 ± 0.4 kcal/mol

reactant: CC(=O)NCCl
product: C/C(O)=N\CCl
barrier: 45.1 ± 0.4 kcal/mol
reaction energy: 13.0 ± 0.4 kcal/mol

reactant: CC(=O)NCCl
product: C=C(O)NCCl
barrier: 68.5 ± 0.4 kcal/mol
reaction energy: 23.4 ± 0.4 kcal/mol

reactant: CC(=O)NCCl
product: CC(=N)OCCl
barrier: 77.3 ± 0.4 kcal/mol
reaction energy: 17.1 ± 0.4 kcal/mol

reactant: CC(=O)NCCl
product: C.O=C=NCCl
barrier: 87.1 ± 0.4 kcal/mol
reaction energy: 18.5 ± 0.4 kcal/mol

reactant: CC1=NC(C)(N[SiH3])C1
product: C=C(C)/N=C(\C)N[SiH3]
barrier: 24.0 ± 0.6 kcal/mol
reaction energy: -14.3 ± 0.6 kcal/mol

reactant: CC1=NC(C)(N[SiH3])C1
product: C=C(C)/N=C(/C)N[SiH3]
barrier: 37.2 ± 0.6 kcal/mol
reaction energy: -12.7 ± 0.6 kcal/mol

reactant: CC1=NC(C)(N[SiH3])C1
product: CC(=N)C/C(C)=N\[SiH3]
barrier: 47.0 ± 0.6 kcal/mol
reaction energy: -6.8 ± 0.6 kcal/mol

reactant: CC1=NC(C)(N[SiH3])C1
product: CC1=NC(C)C1.N=[SiH2]
barrier: 57.4 ± 0.7 kcal/mol
reaction energy: 41.1 ± 0.6 kcal/mol

reactant: C=N[C@H](Cl)[C@H](C)N
product: C/N=C/Cl.CC=N
barrier: 50.9 ± 0.5 kcal/mol
reaction energy: 18.4 ± 0.5 kcal/mol

reactant: C=N[C@H](Cl)[C@H](C)N
product: C=NC(C)C=N.Cl
barrier: 54.1 ± 0.5 kcal/mol
reaction energy: 15.1 ± 0.5 kcal/mol

reactant: C=N[C@H](Cl)[C@H](C)N
product: C/N=C/Cl.C=CN
barrier: 57.0 ± 0.5 kcal/mol
reaction energy: 21.4 ± 0.5 kcal/mol

reactant: C/C=C/C(C)/N=C/NC
product: C/C=C/C(C)N/C=N/C
barrier: 47.4 ± 0.6 kcal/mol
reaction energy: 0.6 ± 0.6 kcal/mol

reactant: C/C=C/C(C)/N=C/NC
product: CN[C@H]1N=C(C)C[C@H]1C
barrier: 70.0 ± 0.6 kcal/mol
reaction energy: -13.1 ± 0.6 kcal/mol

reactant: C/C=C/C(C)/N=C/NC
product: C#CC.C/C=N/CNC
barrier: 78.8 ± 0.6 kcal/mol
reaction energy: 45.9 ± 0.6 kcal/mol

reactant: C/C=C/C(C)/N=C/NC
product: CN[C@H]1N=C(C)C[C@@H]1C
barrier: 84.5 ± 0.6 kcal/mol
reaction energy: -15.5 ± 0.6 kcal/mol

reactant: C/C=C/C(C)/N=C/NC
product: CN.[C-]#[N+]C(C)/C=C/C
barrier: 88.3 ± 0.6 kcal/mol
reaction energy: 27.9 ± 0.6 kcal/mol

reactant: C/C=C/C(C)/N=C/NC
product: CNC1=N[C@H](C)C[C@H]1C
barrier: 96.3 ± 0.6 kcal/mol
reaction energy: -22.5 ± 0.6 kcal/mol

reactant: N/C(O)=C(\Br)C#CF
product: NC(=O)C(Br)=C=CF
barrier: 23.9 ± 0.7 kcal/mol
reaction energy: -27.8 ± 0.6 kcal/mol

reactant: N/C(O)=C(\Br)C#CF
product: [NH3+]/C([O-])=C(\Br)C#CF
barrier: 43.1 ± 0.6 kcal/mol
reaction energy: 23.6 ± 0.6 kcal/mol

reactant: N/C(O)=C(\Br)C#CF
product: NC(O)=C=C=C(F)Br
barrier: 63.1 ± 0.6 kcal/mol
reaction energy: 2.4 ± 0.6 kcal/mol

reactant: N/C(O)=C(\Br)C#CF
product: N=C(O)C(Br)=C=CF
barrier: 67.4 ± 0.6 kcal/mol
reaction energy: -16.8 ± 0.6 kcal/mol

reactant: CC1=C(O)NCCC1C
product: CC1=C([O-])[NH2+]CCC1C
barrier: 40.2 ± 0.6 kcal/mol
reaction energy: 20.7 ± 0.6 kcal/mol

reactant: CC1=C(O)NCCC1C
product: C[C@H]1C(=O)NCC[C@H]1C
barrier: 51.2 ± 0.7 kcal/mol
reaction energy: -21.2 ± 0.6 kcal/mol

reactant: CC1=C(O)NCCC1C
product: CC1=C=NCCC1C.O
barrier: 68.6 ± 0.6 kcal/mol
reaction energy: 51.8 ± 0.6 kcal/mol

reactant: CC1=C(O)NCCC1C
product: C[C@H]1C(O)=NCC[C@H]1C
barrier: 75.8 ± 0.6 kcal/mol
reaction energy: -11.1 ± 0.6 kcal/mol

reactant: CC1=C(O)NCCC1C
product: C.CC1=CCCN=C1O
barrier: 80.8 ± 0.6 kcal/mol
reaction energy: 6.0 ± 0.6 kcal/mol

reactant: CC1=C(O)NCCC1C
product: C=CC(C)/C(C)=C(\N)O
barrier: 81.1 ± 0.6 kcal/mol
reaction energy: 17.6 ± 0.6 kcal/mol

reactant: CC1=C(O)NCCC1C
product: C=N/C(O)=C(/C)C(C)C
barrier: 107.1 ± 0.6 kcal/mol
reaction energy: 18.4 ± 0.7 kcal/mol

reactant: NCNC(=O)CC1CO1
product: NC/N=C(\O)CC1CO1
barrier: 49.0 ± 0.6 kcal/mol
reaction energy: 14.2 ± 0.6 kcal/mol

reactant: NCNC(=O)CC1CO1
product: NC/N=C(/O)CC1CO1
barrier: 52.4 ± 0.6 kcal/mol
reaction energy: 17.3 ± 0.6 kcal/mol

reactant: NCNC(=O)CC1CO1
product: NCNC(=O)CCC=O
barrier: 57.5 ± 2.1 kcal/mol
reaction energy: -21.5 ± 0.6 kcal/mol

reactant: NCNC(=O)CC1CO1
product: NCNC(=O)/C=C/CO
barrier: 59.7 ± 0.6 kcal/mol
reaction energy: -8.1 ± 0.6 kcal/mol

reactant: NCNC(=O)CC1CO1
product: NCNC(=O)/C=C\CO
barrier: 61.5 ± 0.6 kcal/mol
reaction energy: -9.0 ± 0.6 kcal/mol

reactant: NCNC(=O)CC1CO1
product: CC(=O)CC(=O)NCN
barrier: 62.5 ± 2.1 kcal/mol
reaction energy: -25.4 ± 0.6 kcal/mol

reactant: NCNC(=O)CC1CO1
product: NCN/C(O)=C\C1CO1
barrier: 65.6 ± 0.6 kcal/mol
reaction energy: 22.4 ± 0.6 kcal/mol

reactant: O=C1NC(=O)C(c2ccc(F)cc2)N1
product: O=C1N=C(O)NC1c1ccc(F)cc1
barrier: 55.0 ± 1.0 kcal/mol
reaction energy: 18.0 ± 1.0 kcal/mol

reactant: O=C1NC(=O)C(c2ccc(F)cc2)N1
product: O=C1NC(O)=NC1c1ccc(F)cc1
barrier: 56.1 ± 1.0 kcal/mol
reaction energy: 15.6 ± 1.0 kcal/mol

reactant: O=C1NC(=O)C(c2ccc(F)cc2)N1
product: NC(=O)C(N=C=O)c1ccc(F)cc1
barrier: 81.8 ± 1.0 kcal/mol
reaction energy: 16.3 ± 1.0 kcal/mol

reactant: O=C1NC(=O)C(c2ccc(F)cc2)N1
product: NC(C(=O)N=C=O)c1ccc(F)cc1
barrier: 88.3 ± 1.0 kcal/mol
reaction energy: 25.4 ± 1.0 kcal/mol

reactant: O=C1NC(=O)C(c2ccc(F)cc2)N1
product: Fc1ccccc1.O=C1C=NC(=O)N1
barrier: 91.4 ± 1.2 kcal/mol
reaction energy: 34.6 ± 1.0 kcal/mol

reactant: O=C1NC(=O)C(c2ccc(F)cc2)N1
product: O=C=NC(=O)NCc1ccc(F)cc1
barrier: 109.0 ± 1.0 kcal/mol
reaction energy: 14.5 ± 1.0 kcal/mol

reactant: COCC(F)(S)C(C)(C)C
product: COCC(=S)C(C)(C)C.F
barrier: 44.2 ± 0.7 kcal/mol
reaction energy: 12.0 ± 0.7 kcal/mol

reactant: COCC(F)(S)C(C)(C)C
product: CO/C=C(\S)C(C)(C)C.F
barrier: 51.1 ± 0.7 kcal/mol
reaction energy: 9.5 ± 0.7 kcal/mol

reactant: COCC(F)(S)C(C)(C)C
product: CSC(F)(CO)C(C)(C)C
barrier: 66.3 ± 0.7 kcal/mol
reaction energy: -8.6 ± 0.7 kcal/mol

reactant: COCC(F)(S)C(C)(C)C
product: CC(C)(C)CC(F)=S.CO
barrier: 68.7 ± 0.7 kcal/mol
reaction energy: 7.2 ± 0.7 kcal/mol

reactant: COCC(F)(S)C(C)(C)C
product: CO/C=C(\F)C(C)(C)C.S
barrier: 69.8 ± 0.7 kcal/mol
reaction energy: 20.6 ± 0.7 kcal/mol

reactant: COCC(F)(S)C(C)(C)C
product: CC(C)C.COCC(F)=S
barrier: 76.9 ± 0.7 kcal/mol
reaction energy: 18.8 ± 0.7 kcal/mol

reactant: COCC(F)(S)C(C)(C)C
product: CC(C)(C)C(F)=S.COC
barrier: 100.2 ± 0.7 kcal/mol
reaction energy: 16.4 ± 0.7 kcal/mol

reactant: CN(C)CNC(=O)COO
product: C[NH+](C)C/N=C(\[O-])COO
barrier: 43.0 ± 0.7 kcal/mol
reaction energy: 30.3 ± 0.7 kcal/mol

reactant: CN(C)CNC(=O)COO
product: CN(C)CN.O=C1COO1
barrier: 46.5 ± 0.7 kcal/mol
reaction energy: 25.3 ± 0.7 kcal/mol

reactant: CN(C)CNC(=O)COO
product: CN(C)C/N=C(\O)C=O.O
barrier: 59.4 ± 0.7 kcal/mol
reaction energy: -44.4 ± 0.7 kcal/mol

reactant: COC1=NC1F.C[C@]1(O)O[C@H]1F
product: CC1(O)[C]O1.COC(=N)C(F)F
barrier: 66.1 ± 0.9 kcal/mol
reaction energy: 13.1 ± 0.8 kcal/mol